Isomers by computed energy, kcal/mol (gas phase, no zero-point energy; best shapes found; ±0.6 kcal/mol)

C=[N+](C)[SiH](F)C#C[O-]  0
CN1C[SiH](F)C1=C=O  12
C=NC[SiH](F)C#CO  21
CN(C=C=O)/C=[SiH]\F  44

COCC(=S)CC(C)=O  0
CO[C@@H]1CO[C@]2(CS2)C1  6
COCC(=S)CCC=O  7
COCC(=S)/C=C/CO  17
COCC(=S)/C=C\CO  19
COCC(=S)CC1CO1  30
COC/C(S)=C/C1CO1  30

C[C@@]1(N)CCO[C@H]1O  0
CC(N)(C=O)CCO  5
CC(=N)CCOCO  15

CCC(=S)SC  0
CSC1(C)CS1  9
C/C=C(/S)SC  11
C=C(SC)SC  14
[CH2-][SH+]C(=S)CC  66